Lowest calculated barriers found (gas phase, electronic energies; reactants and products apart; machine-learned potential, ±0.5 kcal/mol)

reaction, barrier, reaction energy (kcal/mol)
FC1(Cl)C=C1.NC(N)=C=O -> N=C(N)C(=O)[C@H]1C[C@@]1(F)Cl | 12.2 | -71.8
FC1(Cl)C=C1.NC(N)=C=O -> NC(N)=C(F)OC1C=C1Cl | 36.9 | -18.8
FC1(Cl)C=C1.NC(N)=C=O -> NC1(N)C(=O)C=CC1(F)Cl | 38.6 | -85.9
C=C(C)O/C=N/C -> C#CC.CNC=O | 50.4 | 14.6
C=C(C)O/C=N/C -> C=C=C.CNC=O | 54.2 | 16.0
C=C(C)O/C=N/C -> C=C1CC(NC)O1 | 59.5 | 6.7
C=C(C)O/C=N/C -> C/N=C/CC(C)=O | 68.5 | -13.6
C=C(C)O/C=N/C -> C=NC1OC1(C)C | 69.1 | 6.8